Calculated reactions (gas phase, electronic energies; ±2 kJ/mol)

N/C(C#CO)=N/O

| product | barrier (kJ/mol) | kind |
|---|---|---|
| N/C(C=C=O)=N/O | 133 |  |
| NC(=C=CO)N=O | 140 | [1,5] hydrogen shift |
| N=C(C#CO)NO | 208 | [1,3] hydrogen shift |
| N/C(C#CO)=[NH+]/[O-] | 240 | [1,2] hydrogen shift |


CCC(N)OCF

| product | barrier (kJ/mol) | kind |
|---|---|---|
| C/C=C\N.OCF | 206 |  |
| CC[C]N.OCF | 223 |  |
| C/C=C/OCF.N | 340 | loss of ammonia |
| CC.N=COCF | 440 | loss of ethane |


CCC(O)C(O)(O)S

| product | barrier (kJ/mol) | kind |
|---|---|---|
| CCC(O)C(O)=S.O | 143 | loss of water |
| CCC(O)C(=O)O.S | 165 | loss of hydrogen sulfide |
| CCC(O)C(=O)S.O | 180 | loss of water |